Retro-[2+2] cycloaddition, calculated reaction energy and barrier (gas phase, no zero-point energy; products apart; closed-shell steps only)

(reaction energy, barrier; kcal/mol)
- C[C@]1(N)CO[C@]1(N)O → C=C(C)N.NC(=O)O: -20 ± 1, 55 ± 1
- NC(=O)[C@H]1N[C@H]1C1CCC1 → C=C.C=C[C@@H]1N[C@@H]1C(N)=O: 22 ± 1, 64 ± 2
- CN1NSC1=O → CN=N.O=C=S: -11 ± 1, 30 ± 2
- C=C=C1[C@@H](C)O[C@H]1CC → C=C=C=CCC.CC=O: 14 ± 1, 65 ± 1
- C[C@H]1[C@@H](CCS)C[C@H]1C → C/C=C\C.C=CCCS: 21 ± 1, 70 ± 2
- COC1CPC1=O → C=COC.O=C=P: 15 ± 1, 51 ± 1
- CO[C@]1(N)CO[C@H]1C → C/C=C(\N)OC.C=O: 9 ± 1, 72 ± 2
- CC1OC(C)(C)S1 → CC(C)=O.CC=S: 7 ± 1, 37 ± 1
- NC1CCN1O → C=CN.C=NO: 12 ± 1, 53 ± 2
- C=C=C1[C@@H](C)O[C@H]1CC → C=C=C=CC.CCC=O: 14 ± 1, 65 ± 1
- C[C@H]1O[C@]12NCO2 → C=O.CC1OC1=N: 12 ± 1, 40 ± 1
- C[C@H]1O[C@]12NCO2 → C=N.CC1OC1=O: 2 ± 1, 38 ± 1